[1,3] shift of a group, calculated barrier and reaction energy (gas phase, electronic energies; closed-shell steps only; machine-learned potential)

barrier, reaction energy in kJ/mol
CCC/C(O)=C1\NO1 | CCCC1(O)NC1=O | 49 ± 9 | -214 ± 2
CC[C@@]1(O)OC=N[C@H]1O | CC[C@]1(O)[C@H](O)N1C=O | 204 ± 3 | 89 ± 3
CS/C(O)=C(\C)F | CC(C)(F)C(O)=S | 278 ± 9 | -80 ± 2
COC(=C(C)C)C(C)(C)O | CC(C)(C)C(=O)C(C)(C)O | 305 ± 2 | -109 ± 2
NCC1=NCCC1 | C=NC1(CN)CC1 | 320 ± 9 | 133 ± 2
FCC1=NCCCS1 | FCC(=S)N1CCC1 | 355 ± 2 | 63 ± 2